Isomers, calculated energies in kcal/mol (electronic energies, gas phase; best shapes found; from a machine-learned potential)

C=C/C=C(/NN)C(N)=O < N=C1OCCC=C1NN < NNC1=C(N)OCC=C1 < NNC1=C(N)C(C=O)C1 < N=C1OCC1/C=C/NN < N=C1C(NN)=CC1CO < NNC1=C[C@@H]2CO[C@]12N
0.0, 2.8 ± 0.7, 16.3 ± 0.6, 26.1 ± 0.6, 27.7 ± 0.7, 31.0 ± 0.7, 43.7 ± 0.6

C[C@@H](O)[C@@H](C=N)CN < CC(O)/C(=C/N)CN < C=C(C(N)N)C(C)O
0.0, 0.5 ± 0.6, 2.8 ± 0.6

C=C(C)S[SiH2]CN < C=C(C)SC(N)[SiH3] < C=C(C)[NH2+]C([SiH3])[S-]
0.0, 20.6 ± 0.5, 46.4 ± 0.5

N/C=C\O < OC1CN1 < NC[C]O
0.0, 15.0 ± 0.3, 42.8 ± 0.3

C[C@@H]1OC[C@@H](S)[C@]1(C)N < CO[C@@H](C)[C@@](C)(N)C=S < C[C@H](OCC=S)[C@@H](C)N
0.0, 17.4 ± 0.7, 20.1 ± 0.7

C/N=C(C)/N=[NH+]\N([O-])OC < COn1[nH]nc(C)n(C)o1 < C/N=C(C)\N=[NH+]/N([O-])OC
0.0, 2.6 ± 0.8, 4.4 ± 0.8

CC(N=C=N)SOC=O < CC1SOCON1C#N < C=CSOCON=C=N
0.0, 48.3 ± 0.6, 69.5 ± 0.6

[O-]C#CC1=C[NH+]=CC1 < C=C(C=C=O)C1C=N1 < O=C=C=C1C[C@@H]2N[C@H]12 < O=C=C=CCC1C=N1
0.0, 7.2 ± 0.6, 19.5 ± 0.6, 25.3 ± 0.6

CC(CCC(=O)O)C(=O)Cl < C[C@@H]1CCO[C@@]1(Cl)OC=O < C[C@@H]1C[C@@H](C=O)O[C@]1(O)Cl < C[C@@H]1C[C@@H]2O[C@@]1(Cl)O[C@@H]2O < CC1=C(Cl)OC(C(O)O)C1
0.0, 24.8 ± 0.7, 28.3 ± 0.7, 29.8 ± 0.7, 36.4 ± 0.7

CC(C)=C(C)C(C)O < C/C=C(/C)C(C)(C)O < CC(C)[C@@]1(C)O[C@@H]1C
0.0, 1.5 ± 0.3, 6.7 ± 0.3